[R]C=CC=C with ozone ([3+2] cycloaddition): calculated barriers for 8 substituents R (gas phase, no zero-point energy; relative to separate molecules; lowest routes found; machine-learned potential)

R = dihydroxyboryl: C=C/C=C/B(O)O.O=[O+][O-] → C=C[C@@H]1OOO[C@H]1B(O)O

barrier, kJ/mol
C=C/C=C/c1ccc(N)cc1.O=[O+][O-] → C=C[C@@H]1OOO[C@H]1c1ccc(N)cc1: 3 ± 4
C=C/C=C/C(C)C.O=[O+][O-] → C=C[C@@H]1OOO[C@H]1C(C)C: 8 ± 2
C=C/C=C/CC(=O)O.O=[O+][O-] → C=C[C@@H]1OOO[C@H]1CC(=O)O: 9 ± 2
C=C/C=C/SC.O=[O+][O-] → C=C[C@@H]1OOO[C@H]1SC: 11 ± 3
C=C/C=C/C(C)=O.O=[O+][O-] → C=C[C@@H]1OOO[C@H]1C(C)=O: 11 ± 2
C=C/C=C/CCl.O=[O+][O-] → C=C[C@@H]1OOO[C@H]1CCl: 12 ± 3
C=C/C=C/B(O)O.O=[O+][O-] → C=C[C@@H]1OOO[C@H]1B(O)O: 13 ± 3
C=C/C=C/C(F)F.O=[O+][O-] → C=C[C@@H]1OOO[C@H]1C(F)F: 22 ± 3